Calculated relative energies of isomers, kJ/mol (gas phase, electronic energies; best shapes found; machine-learned potential, ±2 kJ/mol)

C/N=C/N/C=C\N  0
C/N=C\N=C\CN  29
C=NC(N)/C=C/N  34
C1NC[C@H]2N[C@H]2N1  40
C=N[C@@H]1N[C@@H]1CN  88

C=C(O)CCc1ccccc1  0
C=C1CC[C@@H]2C=CC=C[C@H]2O1  119
C=C(O)CC1C=CC=CC1=C  127

[SiH3]C1OCCP1CS  0
C=CP(CS)C(O)[SiH3]  47
C=C[PH]1(CS)OC1[SiH3]  159

CC/C=C/C(=O)CCCl  0
CC/C=C\C(=O)CCCl  9
CC/C=C/C(O)=C/CCl  42
O/C(=C\C1CC1)CCCl  75